Calculated barriers for different R in [R]C=CCCl with phosphaethene (addition) (gas phase, no zero-point energy; relative to separate molecules; lowest routes found; ±0.7 kcal/mol)

R = chloromethyl: C=P.ClC/C=C/CCl → C=PC(CCl)CCCl

| R | barrier (kcal/mol) | reaction energy (kcal/mol) |
|---|---|---|
| trifluoromethoxy | 29 | -27 |
| aminomethyl | 25 | -28 |
| carboxy | 28 | -29 |
| carboxymethyl | 27 | -27 |
| 4-(trifluoromethyl)phenyl | 30 | -25 |
| chloromethyl | 30 | -26 |